Computed reactant, transition state and product (gas phase, no zero-point energy; machine-learned potential, ±3 kJ/mol)

CC(C)C(=S)/C=C\F → CC(C)=C(S)/C=C\F ([1,3] hydrogen shift)

Start (Å)
C -0.1 -1.4 1.0
C -0.8 -0.1 0.6
C -1.5 -0.1 -0.7
C 0.2 1.1 0.7
S 0.0 2.2 1.8
C 1.3 1.2 -0.2
C 1.8 0.5 -1.2
F 1.3 -0.7 -1.7
H 0.6 -1.7 0.2
H -0.9 -2.2 1.0
H 0.4 -1.4 1.9
H -1.5 0.1 1.4
H -0.9 -0.3 -1.5
H -2.3 -0.9 -0.6
H -2.1 0.9 -0.8
H 1.9 2.1 -0.1
H 2.7 0.8 -1.8

Saddle point (Å), 246 kJ/mol above the start
C -0.2 -1.5 1.3
C -0.5 -0.2 0.5
C -1.2 -0.5 -0.8
C 0.3 0.9 0.6
S 0.2 1.5 2.2
C 1.0 1.6 -0.4
C 1.6 1.1 -1.5
F 1.5 -0.2 -1.8
H 0.4 -2.2 0.7
H -1.2 -2.0 1.5
H 0.3 -1.3 2.2
H -1.0 0.5 1.7
H -0.7 -1.3 -1.4
H -2.2 -0.9 -0.7
H -1.3 0.4 -1.5
H 1.2 2.7 -0.3
H 2.1 1.6 -2.3

Product (Å), 1 kJ/mol from the start
C -0.7 -1.4 1.3
C -0.3 -0.5 0.3
C -0.7 -0.9 -1.1
C 0.3 0.7 0.5
S 0.6 1.3 2.2
C 0.7 1.7 -0.4
C 1.5 1.5 -1.5
F 1.9 0.2 -1.8
H -0.7 -2.5 0.9
H -1.7 -1.3 1.7
H -0.0 -1.4 2.2
H -0.5 0.8 2.8
H 0.0 -1.6 -1.5
H -1.7 -1.3 -1.1
H -0.7 -0.0 -1.8
H 0.5 2.7 -0.3
H 1.8 2.2 -2.2

Changing bonds at start, saddle and product (Å; atoms numbered as listed): C2-H12 1.09, 1.49, 2.82; S5-H12 2.62, 1.67, 1.34


CC[C@@H](S)[C@](C)(O)[C@H](O)[SiH3] → C=C([C@H](O)[SiH3])[C@H](S)CC.O (loss of water)

Start (Å)
C -1.9 -0.5 2.5
C -1.6 -0.8 1.0
C -0.2 -0.2 0.6
S 1.1 -0.9 1.6
C 0.1 -0.3 -0.9
C -1.0 0.4 -1.7
O 0.1 -1.7 -1.3
C 1.4 0.3 -1.3
O 2.5 -0.6 -1.1
Si 1.8 2.0 -0.6
H -1.2 -0.9 3.2
H -2.9 -0.9 2.7
H -2.0 0.6 2.7
H -2.3 -0.3 0.4
H -1.6 -1.8 0.8
H -0.2 0.9 0.9
H 0.9 -2.2 1.2
H -0.8 0.4 -2.8
H -2.0 -0.2 -1.6
H -1.3 1.4 -1.3
H 1.0 -1.9 -1.3
H 1.4 0.4 -2.4
H 2.6 -0.7 -0.2
H 0.7 3.0 -0.8
H 2.2 1.9 0.8
H 3.0 2.6 -1.4

Saddle point (Å), 288 kJ/mol above the start
C -1.9 -0.3 2.6
C -1.6 -0.5 1.1
C -0.2 -0.0 0.7
S 1.1 -0.9 1.6
C 0.0 -0.0 -0.8
C -1.1 0.3 -1.7
O -0.1 -1.9 -1.2
C 1.4 0.3 -1.4
O 2.4 -0.6 -1.1
Si 1.9 2.1 -0.8
H -1.2 -0.8 3.2
H -2.9 -0.6 2.8
H -1.8 0.8 2.8
H -2.3 -0.0 0.5
H -1.7 -1.6 0.9
H -0.1 1.0 1.0
H 0.8 -2.1 1.1
H -0.8 0.8 -2.6
H -0.9 -1.1 -1.8
H -2.0 0.5 -1.3
H 0.7 -2.1 -1.7
H 1.3 0.4 -2.4
H 2.5 -0.8 -0.2
H 0.9 3.1 -1.0
H 2.3 2.0 0.6
H 3.1 2.4 -1.6

Product (Å), 46 kJ/mol from the start
C -2.0 0.3 2.6
C -1.8 0.1 1.2
C -0.3 0.2 0.7
S 0.8 -1.0 1.5
C -0.1 0.2 -0.8
C -1.1 -0.1 -1.7
O 0.8 -3.1 -1.2
C 1.2 0.5 -1.4
O 2.2 -0.6 -1.3
Si 2.0 2.1 -0.7
H -1.4 -0.4 3.2
H -3.0 0.2 2.9
H -1.6 1.3 2.9
H -2.4 0.8 0.6
H -2.1 -1.0 0.9
H 0.0 1.1 1.1
H 0.4 -2.1 0.7
H -1.0 -0.1 -2.7
H 0.1 -3.2 -1.9
H -2.2 -0.3 -1.3
H 1.3 -2.3 -1.5
H 1.1 0.7 -2.4
H 2.3 -0.7 -0.3
H 1.0 3.2 -0.7
H 2.4 1.9 0.7
H 3.2 2.4 -1.5

Changing bonds at start, saddle and product (Å; atoms numbered as listed): C5-O7 1.42, 1.90, 3.49; C6-H19 1.09, 1.40, 3.39; O7-H19 2.53, 1.26, 0.96